Lowest calculated barriers found (electronic energies, gas phase; from a machine-learned potential)

{"reactant": "C=C(c1ccco1)C1CO1", "reactions_kcal_mol": [{"product": "C=C(CC=O)c1ccco1", "reaction_energy": -22.7, "barrier": 52.5, "error": 2.1}, {"product": "C=C(C(C)=O)c1ccco1", "reaction_energy": -28.8, "barrier": 63.8, "error": 2.1}, {"product": "C/C(=C\\C=O)c1ccco1", "reaction_energy": -26.6, "barrier": 65.9, "error": 2.0}, {"product": "C=C1c2occc2CC1O", "reaction_energy": -21.7, "barrier": 89.3, "error": 0.5}, {"product": "C=C=CC(=O)C(=C)C1CO1", "reaction_energy": 29.2, "barrier": 93.9, "error": 0.4}]}